Calculated reaction path (gas phase, no zero-point energy; machine-learned potential, ±0.03 eV)

CC/C(Cl)=C(/CO)SC → CC[C@@H](Cl)[C@]1(SC)CO1

Start (Å)
C -1.07 -2.29 1.53
C -1.07 -0.77 1.50
C -1.06 -0.24 0.10
Cl -2.62 -0.38 -0.67
C -0.02 0.27 -0.58
C -0.07 0.76 -2.00
O 0.81 0.02 -2.84
S 1.58 0.26 0.16
C 1.91 2.04 0.26
H -1.14 -2.66 2.56
H -0.16 -2.68 1.09
H -1.92 -2.69 0.97
H -0.20 -0.38 2.03
H -1.97 -0.39 2.00
H 0.18 1.82 -2.03
H -1.06 0.64 -2.41
H 1.64 -0.07 -2.36
H 2.89 2.14 0.71
H 1.92 2.50 -0.72
H 1.17 2.52 0.89

Saddle point (Å), 2.87 eV above the start
C 0.35 -2.44 1.34
C -0.42 -1.15 1.57
C 0.28 0.09 1.09
Cl 1.76 0.43 2.01
C 0.34 0.46 -0.29
C 0.62 1.93 -0.45
O -0.59 2.30 0.14
S -0.45 -0.48 -1.45
C -0.85 0.72 -2.74
H 1.32 -2.41 1.84
H 0.53 -2.61 0.27
H -0.20 -3.30 1.72
H -0.62 -1.03 2.64
H -1.40 -1.20 1.08
H 1.52 2.24 0.09
H 0.70 2.24 -1.50
H -0.40 1.21 1.08
H -1.34 1.57 -2.27
H 0.04 1.03 -3.28
H -1.53 0.21 -3.41

Product (Å), 0.61 eV from the start
C -0.44 -2.28 1.27
C -0.60 -0.84 1.76
C 0.39 0.20 1.25
Cl 2.09 -0.33 1.48
C 0.19 0.68 -0.18
C 0.37 2.11 -0.42
O -0.95 1.53 -0.28
S 0.41 -0.55 -1.46
C 0.05 0.43 -2.92
H 0.56 -2.64 1.46
H -0.64 -2.37 0.21
H -1.14 -2.92 1.80
H -0.53 -0.83 2.85
H -1.59 -0.46 1.51
H 0.68 2.75 0.39
H 0.60 2.46 -1.42
H 0.29 1.09 1.86
H -0.83 1.03 -2.76
H 0.90 1.05 -3.21
H -0.15 -0.29 -3.71

Bond lengths, start to saddle to product (Å; atoms in order): O7–H17 0.96, 1.45, 2.51; C3–H17 3.67, 1.31, 1.09; C5–O7 2.42, 2.11, 1.43


S[C@H]1CC[C@@H]2CC=C1N2 → C=C[C-]1[NH+]=CCCC1S (ring opening)

Start (Å)
S 1.80 2.46 -0.91
C 0.81 1.38 0.15
C -0.68 1.43 -0.36
C -1.47 0.12 -0.10
C -0.70 -1.17 -0.56
C -0.16 -1.96 0.66
C 0.84 -0.92 1.12
C 1.06 -0.08 0.09
N 0.53 -0.64 -1.15
H 2.93 2.38 -0.19
H 0.87 1.73 1.18
H -0.65 1.61 -1.43
H -1.19 2.27 0.11
H -2.41 0.20 -0.64
H -1.72 0.04 0.96
H -1.28 -1.76 -1.27
H -0.91 -2.16 1.43
H 0.27 -2.92 0.35
H 1.03 -0.67 2.16
H 1.12 -1.41 -1.45

Saddle point (Å), 1.71 eV above the start
S 1.79 2.46 -0.78
C 0.66 1.36 0.14
C -0.74 1.52 -0.49
C -1.57 0.25 -0.21
C -0.88 -0.96 -0.83
C 0.20 -2.17 1.03
C 0.89 -0.93 1.17
C 1.00 -0.10 0.08
N 0.45 -0.75 -1.06
H 2.89 2.18 -0.07
H 0.65 1.68 1.17
H -0.65 1.65 -1.57
H -1.23 2.41 -0.09
H -2.57 0.34 -0.61
H -1.65 0.12 0.87
H -1.42 -1.54 -1.57
H -0.11 -2.66 1.94
H 0.34 -2.83 0.19
H 1.10 -0.54 2.16
H 0.95 -1.58 -1.34

Product (Å), 0.12 eV from the start
S 1.42 2.35 0.40
C 0.06 1.12 0.46
C -0.95 1.57 -0.60
C -2.05 0.51 -0.76
C -1.43 -0.79 -1.13
C 1.89 -2.22 0.96
C 1.66 -0.89 0.84
C 0.52 -0.29 0.22
N -0.23 -1.05 -0.60
H 2.00 2.02 1.56
H -0.39 1.23 1.45
H -0.44 1.70 -1.55
H -1.37 2.53 -0.31
H -2.76 0.82 -1.53
H -2.61 0.43 0.18
H -1.80 -1.46 -1.88
H 2.83 -2.57 1.36
H 1.16 -2.97 0.69
H 2.41 -0.20 1.21
H 0.19 -1.94 -0.84

Bond lengths, start to saddle to product (Å; atoms in order): C5–C6 1.55, 2.47, 4.18


C=C(C)C(C)(/C=C/C)C(=C)F → C=C(F)[C@]1(C)C(=C)C[C@H]1CC

Start (Å)
C 0.77 -2.34 -0.98
C 1.05 -1.12 -0.51
C 2.32 -0.85 0.25
C 0.08 0.05 -0.65
C 0.82 1.34 -1.03
C -0.63 0.17 0.69
C -0.60 1.22 1.51
C -1.29 1.25 2.83
C -0.93 -0.22 -1.73
C -2.25 -0.30 -1.66
F -0.35 -0.35 -2.94
H 1.46 -3.16 -0.82
H -0.14 -2.55 -1.53
H 2.99 -0.21 -0.32
H 2.84 -1.79 0.45
H 2.11 -0.36 1.19
H 0.12 2.16 -1.14
H 1.35 1.20 -1.97
H 1.55 1.62 -0.26
H -1.17 -0.72 0.99
H -0.06 2.11 1.23
H -0.58 1.40 3.64
H -1.83 0.32 3.02
H -2.01 2.07 2.88
H -2.83 -0.48 -2.55
H -2.75 -0.19 -0.71

Saddle point (Å), 2.71 eV above the start
C 0.44 -2.20 -0.57
C 0.94 -0.94 -0.48
C 2.11 -0.62 0.22
C -0.05 0.22 -0.84
C 0.69 1.49 -1.27
C -0.76 0.34 0.47
C 0.03 0.79 1.58
C -0.51 0.56 2.98
C -0.96 -0.18 -1.96
C -2.29 -0.21 -1.99
F -0.28 -0.48 -3.08
H 1.05 -3.05 -0.28
H -0.54 -2.40 -0.97
H 2.70 0.25 -0.03
H 2.62 -1.40 0.77
H 1.06 0.17 1.39
H -0.04 2.28 -1.47
H 1.27 1.31 -2.17
H 1.36 1.85 -0.49
H -1.59 -0.34 0.65
H 0.43 1.79 1.44
H 0.26 0.74 3.72
H -0.85 -0.47 3.09
H -1.35 1.22 3.19
H -2.80 -0.49 -2.90
H -2.86 0.04 -1.12

Product (Å), 0.15 eV from the start
C 0.04 -1.51 0.36
C 1.01 -0.95 -0.64
C 2.22 -1.30 -1.07
C 0.17 0.31 -0.84
C 0.92 1.64 -0.90
C -0.57 -0.08 0.48
C -0.08 0.65 1.72
C -0.77 0.14 2.98
C -0.68 0.15 -2.06
C -2.00 0.02 -2.19
F 0.07 0.16 -3.18
H 0.46 -1.94 1.27
H -0.66 -2.22 -0.08
H 2.77 -0.67 -1.76
H 2.68 -2.22 -0.74
H 1.00 0.53 1.82
H 0.22 2.47 -0.88
H 1.49 1.70 -1.82
H 1.60 1.73 -0.06
H -1.65 -0.03 0.44
H -0.27 1.72 1.61
H -0.40 0.65 3.87
H -0.61 -0.93 3.11
H -1.85 0.31 2.93
H -2.43 -0.08 -3.17
H -2.64 0.01 -1.32

Changing bonds at start, saddle and product (Å; atoms numbered as listed): C3–H16 1.09, 1.76, 3.63; C1–C6 3.32, 3.00, 1.56; C7–H16 3.15, 1.21, 1.09